Loss of acetone: 4 computed examples (gas phase, electronic energies; closed-shell steps only; ±0.6 kcal/mol)

barrier in kcal/mol
C=C(C)SC(C)(C)O | CC(C)=O.CC(C)=S | 31.3
C#CC(C)(CC)OC(C)C | C=C=C(C)CC.CC(C)=O | 42.8
C=C(C)SC(C)(C)O | C=C(C)S.CC(C)=O | 44.4
CC(C)(O)C(=CN)C(C)(C)O | CC(C)(O)/C=C\N.CC(C)=O | 72.4